Calculated reactions and barriers (electronic energies, gas phase; products apart; machine-learned potential, ±0.7 kcal/mol)

C=C[C:1](C#CCCN)([OH:2])[Cl:3] → C=C[C:1](C#CCCN)=[O:2].[ClH:3] (loss of hydrogen chloride): broken C1–Cl3, O2–H4; formed Cl3–H4; Ea = 23.5 kcal/mol; reaction energy 3.0 kcal/mol

C=CC(O)(Cl)[C:1]#C[CH2:2][CH2:3][NH2:4] → C=CC(O)(Cl)[CH:1]=C=[CH2:2].[CH2:3]=[NH:4] (fragmentation): broken C2–C3, N4–H5; formed C1–H5; Ea = 50.1 kcal/mol; reaction energy 22.1 kcal/mol

NC[CH2:4]C#[C:3]C(O)(Cl)[CH:2]=[CH2:1] → NC[CH:4]=C=[C:3]1[C@@](O)(Cl)[C@H:2]1[CH3:1] (rearrangement): broken C4–H5; formed C1–H5, C2–C3; Ea = 53.4 kcal/mol; reaction energy 14.9 kcal/mol

NCC[C:4]#C[C:3](O)(Cl)[CH:2]=[CH2:1] → NCC[CH:4]=C=[C:3](O)Cl.[CH:1]#[CH:2] (loss of acetylene): broken C1–H5, C2–C3; formed C4–H5; Ea = 74.1 kcal/mol; reaction energy 40.0 kcal/mol

C=C[C:1](Cl)([OH:2])[C:3]#CCCN → C=C[C:1](Cl)=[O:2].NCCC#[CH:3] (fragmentation): broken C1–C3, O2–H4; formed C3–H4; Ea = 79.7 kcal/mol; reaction energy 4.5 kcal/mol